Loss of isocyanic acid, calculated (gas phase, no zero-point energy; products apart, ions in contact; closed-shell steps only; ±3 kJ/mol)

(barrier, reaction energy; kJ/mol)
- CCC(OC#N)SC → C/C=C/SC.N=C=O: 106, -33
- COCCOC(N)=O → COCCO.N=C=O: 229, +93
- NC(=O)C(O)/C=C\C=O → N=C=O.O=CC/C=C/O: 237, +78
- NC(=O)C(O)/C=C\C(=O)CO → N=C=O.O=C(CO)C/C=C\O: 238, +71
- CC(C)(C)[O+]=C=NCC(N)=O → C=N/C=[O+]\C(C)(C)C.N=C=O: 277, +86
- C=C(C)P(N=C=O)C(P)Br → C=C(C)/P=C(/P)Br.N=C=O: 294, +144
- COC(O)/C=C/C(=O)C(N)=O → COC(O)CC=C=O.N=C=O: 318, +85
- NC(=O)/C=C/CO → C=CCO.N=C=O: 330, +78
- NC(=O)/C=C/C(O)CO → C=CC(O)CO.N=C=O: 337, +79
- NC(=O)C(O)/C=C/C(=O)O → N=C=O.O=C(O)/C=C/CO: 402, +79
- COC1(C(N)=O)CC1 → COC1CC1.N=C=O: 439, +91